Calculated reactions (gas phase, no zero-point energy; products apart; closed-shell steps only)

reactant: N/C(=[CH:1]/F)[C:2](=O)[F:3]
product: NC([CH:1](F)[F:3])=[C:2]=O
bonds: broken C2–F3; formed C1–F3
barrier: 253 ± 2 kJ/mol
reaction energy: 63 ± 2 kJ/mol

reactant: N/C(C(F)=[O:2])=[CH:1]/F
product: NC1=C(F)[O:2][CH:1]1F
bonds: formed C1–O2
barrier: 262 ± 2 kJ/mol
reaction energy: 149 ± 2 kJ/mol

reactant: O=C(F)/C([NH2:1])=[CH:2]\F
product: O=C(F)C(=[NH:1])[CH2:2]F
bonds: broken N1–H3; formed C2–H3
barrier: 278 ± 2 kJ/mol
reaction energy: -12 ± 2 kJ/mol

reactant: F/[CH:2]=C(/[NH2:1])[C:3](F)=[O:4]
product: F[C@@H:2]1C(=[NH:1])[C@@:3]1(F)[OH:4]
bonds: broken N1–H5; formed C2–C3, O4–H5
barrier: 281 ± 2 kJ/mol
reaction energy: 211 ± 2 kJ/mol

reactant: N/[C:1](=C/F)[C:2](=O)[F:3]
product: N/[C:1](=C/F)[F:3].[O+]#[C-:2]
bonds: broken C1–C2, C2–F3; formed C1–F3
barrier: 318 ± 2 kJ/mol
reaction energy: 79 ± 2 kJ/mol

reactant: N/[C:1](=[CH:2]/[F:3])[C:4](=O)F
product: N[C:1]#[CH:2].O=[C:4](F)[F:3]
bonds: broken C1–C4, C2–F3; formed F3–C4
barrier: 325 ± 2 kJ/mol
reaction energy: 140 ± 2 kJ/mol

reactant: COC(C(=O)O)[CH2:1][CH2:2][F:3]
product: COC(C(=O)O)[CH:1]=[CH2:2].[FH:3]
bonds: broken C1–H4, C2–F3; formed F3–H4
barrier: 269 ± 3 kJ/mol
reaction energy: 64 ± 3 kJ/mol

reactant: OC([CH:1](CCF)[O:3][CH3:4])=[O:2]
product: OC(=[CH:1]CCF)[OH:2].[O:3]=[CH2:4]
bonds: broken C1–O3, C4–H5; formed O2–H5
barrier: 294 ± 3 kJ/mol
reaction energy: 144 ± 3 kJ/mol

reactant: CO[CH:1](CCF)C(O)=[O:2]
product: CO[C:1](CCF)=C(O)[OH:2]
bonds: broken C1–H3; formed O2–H3
barrier: 334 ± 3 kJ/mol
reaction energy: 108 ± 3 kJ/mol

reactant: CO[CH:1](CCF)[C:2](=O)[OH:3]
product: CO[CH2:1]CCF.O=[C:2]=[O:3]
bonds: broken C1–C2, O3–H4; formed C1–H4
barrier: 338 ± 3 kJ/mol
reaction energy: -23 ± 3 kJ/mol

reactant: CO[CH:1](CCF)[C:2](=O)[OH:3]
product: CO[C:1](CCF)=[C:2]=O.[OH2:3]
bonds: broken C1–H4, C2–O3; formed O3–H4
barrier: 351 ± 3 kJ/mol
reaction energy: 195 ± 3 kJ/mol

reactant: C[O:4][CH:1](CCF)[C:2](=O)[OH:3]
product: C[O:4][C:2](=O)[CH:1](CCF)[OH:3]
bonds: broken C1–O4, C2–O3; formed C1–O3, C2–O4
barrier: 435 ± 3 kJ/mol
reaction energy: -11 ± 3 kJ/mol

reactant: C/N=C/C([C:2](C)=[CH2:1])=[NH:3]
product: C/N=C/C1=[N:3][C:2]1(C)[CH3:1]
bonds: broken N3–H4; formed C1–H4, C2–N3
barrier: 299 ± 9 kJ/mol
reaction energy: 89 ± 2 kJ/mol

reactant: C[C:2](C(=N)/[CH:3]=N/[CH3:4])=[CH2:1]
product: C[C:2]1([CH3:1])C(=N)[CH:3]1N=[CH2:4]
bonds: broken C4–H5; formed C1–H5, C2–C3
barrier: 306 ± 2 kJ/mol
reaction energy: 105 ± 2 kJ/mol

reactant: C=C(C)C(/C=N/[CH3:2])=[NH:1]
product: C=C(C)/C(=C\N=[CH2:2])[NH2:1]
bonds: broken C2–H3; formed N1–H3
barrier: 329 ± 2 kJ/mol
reaction energy: 19 ± 2 kJ/mol

reactant: C=C(C)[C:1](=[NH:2])/[CH:3]=N/C
product: C=C(C)[C:1]#[N:2].CN=[CH2:3]
bonds: broken C1–C3, N2–H4; formed C3–H4
barrier: 456 ± 9 kJ/mol
reaction energy: 49 ± 2 kJ/mol

reactant: CCC(/C(=C\[CH2:2]C)OC)=[CH2:1]
product: CC/C(=C(/C=[CH:2]/C)OC)[CH3:1]
bonds: broken C2–H3; formed C1–H3
barrier: 166 ± 2 kJ/mol
reaction energy: -8 ± 2 kJ/mol

reactant: CCC(/C(OC)=[CH:2]\CC)=[CH2:1]
product: CCC1=C(OC)[CH:2](CC)[CH2:1]1
bonds: formed C1–C2
barrier: 193 ± 2 kJ/mol
reaction energy: 15 ± 2 kJ/mol

reactant: C=C(CC)/C(=[CH:1]\CC)[O:2][CH3:3]
product: C=C(CC)C([CH:1](CC)[CH3:3])=[O:2]
bonds: broken O2–C3; formed C1–C3
barrier: 314 ± 2 kJ/mol
reaction energy: -98 ± 2 kJ/mol